Lowest calculated barriers found (electronic energies, gas phase; products apart; closed-shell steps only)

product, reaction energy, barrier (kcal/mol)

From CC#CCC(=O)SCS
C=S.CC#CCC(O)=S	29.6 ± 0.6	32.6 ± 0.6
C=S.CC#CCC(=O)S	26.2 ± 0.6	52.9 ± 0.6
CC1=CCC(=O)SCS1	-27.6 ± 0.6	63.2 ± 2.1
CC1[C-]2CC(=O)SC[S+]21	29.9 ± 0.7	63.4 ± 0.7
CC#C/C=C(/O)SCS	15.0 ± 0.6	65.8 ± 0.6  ([1,3] hydrogen shift)
Cc1ccc(SCS)o1	-22.1 ± 0.6	68.2 ± 0.7


From CCCSC(C)=O
C=CC.CC(O)=S	27.9 ± 0.5	56.3 ± 0.5  (loss of propene)
CCCOC(C)=S	12.3 ± 0.5	62.6 ± 0.5  ([1,3] shift of a group)
C=C=O.CCCS	35.8 ± 0.5	68.8 ± 0.5  (loss of ketene)
C=C(O)SCCC	21.3 ± 0.5	70.2 ± 0.5  ([1,3] hydrogen shift)
C=CC.CC(=O)S	26.0 ± 0.5	74.1 ± 0.5  (loss of propene)
CC(=O)CCCS	7.0 ± 0.5	81.4 ± 0.5


From CC(C)(C)CSC(=O)CCN
CC(C)(C)CSC1(O)CCN1	24.4 ± 0.8	58.6 ± 0.8
C=C.CC(C)(C)CSC(N)=O	12.1 ± 0.8	71.3 ± 0.8  (loss of ethylene)


From CCCC(=O)SCCl
CCCC(=S)OCCl	12.0 ± 0.6	62.9 ± 0.6  ([1,3] shift of a group)
C=C.C=C(O)SCCl	45.5 ± 0.6	67.3 ± 0.6  (loss of ethylene)
CCC=C=O.SCCl	35.8 ± 0.6	68.6 ± 0.6
CC/C=C(\O)SCCl	17.7 ± 0.6	74.7 ± 0.6  ([1,3] hydrogen shift)